Loss of hydrogen bromide, calculated (gas phase, electronic energies; products apart; closed-shell steps only; machine-learned potential, ±0.6 kcal/mol)

(barrier, reaction energy; kcal/mol)
- CC[C@](C)(Br)O[C@@H](C)O → Br.C/C=C(\C)OC(C)O: 27, 22
- C=NC(C)(Br)CC → Br.C=N/C(C)=C/C: 32, 23
- C[C@H]1OCCO[C@]1(Cl)Br → Br.CC1=C(Cl)OCCO1: 37, 17
- CC(=O)C(C)(Br)ON → Br.C=C(ON)C(C)=O: 38, 21
- C=C=C(S)OC(C)Br → Br.C=C=C(S)OC=C: 39, 25
- C=NC(C)(Br)CC → Br.C=NC(=C)CC: 40, 24
- O=C(Cl)C(C(=O)Br)=C1CC1 → Br.O=C=C(C(=O)Cl)C1=CC1: 47, 34
- CCSC(F)(Br)[Si](C)(C)C → Br.C/C=[S+]\[C-](F)[Si](C)(C)C: 49, 52
- C=CC(C)(C)C(C)Br → Br.C=CC(C)(C)C=C: 52, 23
- C#COCC(F)(Br)CC=C → Br.C#CO/C=C(\F)CC=C: 57, 22
- C#CC1(Br)NCC1=C → Br.C#CC(=C=C)N=C: 61, 22
- COCC(C)(CCl)CBr → Br.COCC/C(C)=C/Cl: 73, 21